Calculated reactions, lowest barriers found (gas phase, electronic energies; reactants and products apart; closed-shell steps only; from a machine-learned potential)

**C=P.Nc1ccc(C=O)cc1**

| product | barrier (kJ/mol) | reaction energy (kJ/mol) | kind |
|---|---|---|---|
| NC1=C[C@H]2PC[C@@H]1C=C2C=O | 80 ± 3 | -34 ± 3 | [4+2] cycloaddition |
| NC1=C[C@H]2CP[C@@H]1C=C2C=O | 85 ± 3 | -32 ± 3 | [4+2] cycloaddition |
| N[C@@]12C=C[C@@](C=O)(C=C1)CP2 | 89 ± 3 | 14 ± 3 | [4+2] cycloaddition |
| CPC1C=C(C=O)C=CC1=N | 122 ± 3 | -15 ± 3 | addition |
| C=P[C@@]1(C=O)C=C[C@H](N)C=C1 | 199 ± 3 | 70 ± 3 | addition |

**C=P.O=CC(F)F**

| product | barrier (kJ/mol) | reaction energy (kJ/mol) | kind |
|---|---|---|---|
| CPOC=C(F)F | 122 ± 2 | -93 ± 2 | addition |
| C=PC(O)C(F)F | 123 ± 2 | -89 ± 2 | addition |
| O=C(CP)C(F)F | 147 ± 2 | -134 ± 2 | addition |
| FC(F)C1CPO1 | 157 ± 9 | -139 ± 2 | [2+2] cycloaddition |
| FC(F)=COCP | 166 ± 2 | 0 ± 2 | addition |
| FC(F)C1OCP1 | 176 ± 2 | -56 ± 2 | [2+2] cycloaddition |
| F[C@H]1CPO[C@@H]1F | 219 ± 2 | -211 ± 2 |  |

**C=P.CC(=O)OC=O**

| product | barrier (kJ/mol) | reaction energy (kJ/mol) | kind |
|---|---|---|---|
| CC(=O)OPCC=O | 97 ± 2 | -148 ± 2 |  |
| CC(=O)CPOC=O | 113 ± 3 | -150 ± 2 |  |
| CC(=O)PCOC=O | 141 ± 2 | -71 ± 2 |  |
| CC1(OC=O)CPO1 | 146 ± 2 | -97 ± 2 | [2+2] cycloaddition |
| C=PC(O)OC(C)=O | 161 ± 2 | -57 ± 2 | addition |
| C=POCOC(C)=O | 172 ± 2 | -99 ± 2 | addition |

**C=P.CC(=O)CC=O**

| product | barrier (kJ/mol) | reaction energy (kJ/mol) | kind |
|---|---|---|---|
| CPO/C=C/C(C)=O | 85 ± 2 | -130 ± 2 | addition |
| C=C(CC=O)OPC | 101 ± 2 | -97 ± 2 | addition |
| CC(=O)/C=C/OCP | 131 ± 2 | -47 ± 2 | addition |
| C=POCCC(C)=O | 157 ± 2 | -126 ± 2 | addition |

**C=P.O=CC(F)(F)F**

| product | barrier (kJ/mol) | reaction energy (kJ/mol) | kind |
|---|---|---|---|
| O=C(CP)C(F)(F)F | 148 ± 2 | -136 ± 2 | addition |
| C=POCC(F)(F)F | 156 ± 2 | -152 ± 2 | addition |
| FC(F)(F)C1OCP1 | 171 ± 2 | -66 ± 2 | [2+2] cycloaddition |
| FPCC1OC1(F)F | 191 ± 2 | -123 ± 2 |  |
| O=CCPC(F)(F)F | 228 ± 2 | -125 ± 2 |  |
| C=PC(O)C(F)(F)F | 250 ± 2 | -95 ± 2 | addition |

**CC(C)(C)C=O.P**

| product | barrier (kJ/mol) | reaction energy (kJ/mol) | kind |
|---|---|---|---|
| CC(C)(C)C(O)P | 177 ± 2 | -47 ± 2 | addition |
| CC(C)(C)COP | 256 ± 2 | -81 ± 2 | addition |
| CC(C)C.O=CP | 293 ± 2 | 19 ± 2 |  |
| CC(C)(C)C(=O)P.[H][H] | 311 ± 2 | 41 ± 2 |  |
| C=O.CC(C)(C)P | 390 ± 2 | 33 ± 2 |  |

**C=C(C)C=O.P**

| product | barrier (kJ/mol) | reaction energy (kJ/mol) | kind |
|---|---|---|---|
| CC(C=O)CP | 191 ± 2 | -82 ± 2 | addition |
| C=C(C)C(O)P | 192 ± 2 | -36 ± 2 | addition |
| C=C(C)COP | 270 ± 2 | -63 ± 2 | addition |

**O=Cc1ccc(C(F)(F)F)cc1.P**

| product | barrier (kJ/mol) | reaction energy (kJ/mol) | kind |
|---|---|---|---|
| FC(F)(F)c1ccc(COP)cc1 | 258 ± 4 | -68 ± 4 | addition |

**O=Cc1ccc(F)cc1.P**

| product | barrier (kJ/mol) | reaction energy (kJ/mol) | kind |
|---|---|---|---|
| O/C=C1/C=CC(F)=CC1P | 176 ± 3 | 60 ± 3 | addition |
| OC(P)c1ccc(F)cc1 | 184 ± 3 | -35 ± 3 | addition |
| O=C[C@@H]1C=C[C@@](F)(P)C=C1 | 237 ± 3 | 71 ± 3 | addition |
| O=C[C@H]1C=CC(F)=C[C@@H]1P | 259 ± 9 | 60 ± 3 | addition |

**COCC=O.P**

| product | barrier (kJ/mol) | reaction energy (kJ/mol) | kind |
|---|---|---|---|
| COCC(O)P | 172 ± 2 | -67 ± 2 | addition |
| COCCOP | 252 ± 2 | -85 ± 2 | addition |
| COC.O=CP | 311 ± 2 | 10 ± 2 |  |

**CC(C)C=O.P**

| product | barrier (kJ/mol) | reaction energy (kJ/mol) | kind |
|---|---|---|---|
| CC(C)C(O)P | 179 ± 2 | -49 ± 2 | addition |
| CC(C)COP | 261 ± 2 | -80 ± 2 | addition |
| CCC.O=CP | 303 ± 2 | 16 ± 2 |  |
| CC(C)C(=O)P.[H][H] | 314 ± 2 | 37 ± 2 |  |

**CSC=O.P**

| product | barrier (kJ/mol) | reaction energy (kJ/mol) | kind |
|---|---|---|---|
| CSC(O)P | 210 ± 2 | -22 ± 2 | addition |
| CS.O=CP | 245 ± 2 | 43 ± 1 |  |
| C=O.CSP | 268 ± 2 | 16 ± 2 |  |
| CSCOP | 269 ± 2 | -46 ± 2 | addition |